Calculated reactions, lowest barriers found (gas phase, no zero-point energy; relative to separate molecules)

# C=CSF.N=c1oosc(=N)oo1
→ C=C[S+](F)NC(=O)OOC(=N)S[O-]: activation energy -11 ± 4 kJ/mol, reaction energy -187 ± 9 kJ/mol